[1,5] hydrogen shift, calculated (electronic energies, gas phase; closed-shell steps only)

barrier, reaction energy in kJ/mol
CCC#CC#CN>>CCC=C=C=C=N  315 ± 2  -3 ± 2
C=C1C=C(O)C1Br>>CC1=CC(O)=C1Br  338 ± 2  143 ± 2
NC(=O)/C(Cl)=C(\O)CBr>>N/C(O)=C(\Cl)C(=O)CBr  23 ± 3  21 ± 3
Fc1c([S-])sc[n+]1C1=CC1>>FC1=C([S-])SC[N+]1=C1C=C1  316 ± 9  84 ± 4
CCC(=O)C1=CCCO1>>CC/C(O)=C1/C=CCO1  374 ± 2  48 ± 2